Isomers, calculated energies in kJ/mol (gas phase, electronic energies; best shapes found)

isomer,energy
CN1S[C@](C)(O)[C@@](C)(N)C1=O,0
CC(=O)C(C)(N)C(=O)N(C)S,34 ± 3
C=C(O)C(C)(N)C(=O)N(C)S,94 ± 3
C[SH+]/N=C(\[O-])C(C)(N)C(C)=O,113 ± 3

isomer,energy
C=C/C([O-])=N/[NH+]=C,0
C=CC(=O)N1CN1,53 ± 2
C=C/C([O-])=N\[NH+]=C,60 ± 2
C=C=C(O)N1CN1,193 ± 2
C/C=C(/[O-])[N+]1=NC1,244 ± 9

isomer,energy
C#CC1(CCC)O[SiH2]C1=O,0
C=C=C(CCC=O)C(=O)[SiH3],55 ± 3
O=C([SiH3])C=C=C1CCCO1,63 ± 3
C#C/C(CCC=O)=C(/O)[SiH3],88 ± 3
C#CC1(C(=O)[SiH3])CCCO1,91 ± 3
C#C/C(=C/CCO)C(=O)[SiH3],122 ± 3
C#CC1(C(O)=[SiH2])CCCO1,201 ± 3

isomer,energy
C[C@H]1C=N[C@H](CO)CO1,0
CC(C=N)OC/C=C\O,46 ± 3
C=C/C=N\C(CO)CO,57 ± 3
C=C(CO)/N=C\C(C)O,58 ± 3

isomer,energy
CN1SC[C@H]2CCO[C@]21C,0
C=N[C@]1(C)OCC[C@@H]1CS,15 ± 3
CN[C@]1(C)OCC[C@@H]1C=S,30 ± 3
C=NSC[C@H]1CCO[C@@H]1C,55 ± 3
C=C1OCCC1CSNC,63 ± 3
C=C1CCOC1(C)N(C)S,79 ± 3
CC1=[N+](C)SCC1CC[O-],275 ± 3

isomer,energy
C=C1C(CO)=CC1N=C=O,0
C=C1C=CC12COC(=N)O2,21 ± 3
C=C1C=CC1(CO)OC#N,100 ± 3
C=C=C/C=C(\CO)OC#N,126 ± 3
C[C@]12C=C[C@@]1(OC#N)CO2,137 ± 3
CC1=C[C@H]2OC[C@@]12OC#N,141 ± 3
C=C1C[C@H]2OC[C@@]12OC#N,148 ± 3
O=C=NCC1=CC=C1CO,151 ± 3